Calculated reactions, lowest barriers found (electronic energies, gas phase; reactants and products apart; closed-shell steps only; from a machine-learned potential)

Start: C=CC(=C)C#CC(O)Cl

| product | barrier (kcal/mol) | reaction energy (kcal/mol) | kind |
|---|---|---|---|
| C=CC(=C)C#CC=O.Cl | 42 ± 1 | 9 ± 1 | loss of hydrogen chloride |
| C=CC(=C=C=CO)CCl | 48 ± 1 | 6 ± 1 | [1,5] shift of a group |
| C=C1C(=C=C(O)Cl)C1C | 62 ± 1 | 29 ± 1 |  |
| C=CC(C)=C=C=C(O)Cl | 69 ± 1 | 5 ± 1 | [1,5] hydrogen shift |
| C=CC(=C)/C=C(\Cl)C=O | 72 ± 1 | -22 ± 1 |  |
| C=CC(=C=C=CCl)CO | 85 ± 1 | 11 ± 1 | [1,5] shift of a group |

Start: C[C@@]1(N)OC[C@@H](OO)NSO1

| product | barrier (kcal/mol) | reaction energy (kcal/mol) | kind |
|---|---|---|---|
| CC(N)=O.OCC(N=S)OO | 42 ± 1 | 21 ± 2 |  |
| CC(=N)OSNC(CO)OO | 49 ± 1 | 1 ± 1 |  |

Start: C=CC(O)(P)OCCC

| product | barrier (kcal/mol) | reaction energy (kcal/mol) | kind |
|---|---|---|---|
| C=CC(=O)P.CCCO | 43 ± 1 | 8 ± 1 |  |
| C=CC(=O)OCCC.P | 52 ± 1 | -8 ± 1 |  |
| C=CC(=P)OCCC.O | 53 ± 1 | 4 ± 1 | loss of water |
| C=C.CCCOC(=O)P | 78 ± 1 | -2 ± 1 | loss of ethylene |

Start: C=C(CN)CBr.CN1OC1=C=N

| product | barrier (kcal/mol) | reaction energy (kcal/mol) | kind |
|---|---|---|---|
| CN1O[C@@]1(C#N)[C@](C)(CN)CBr | 9 ± 1 | -71 ± 1 | addition |

Start: CC(=O)C1=C(C)CCCC1

| product | barrier (kcal/mol) | reaction energy (kcal/mol) | kind |
|---|---|---|---|
| C=C(O)C1=C(C)CCCC1 | 66 ± 1 | 11 ± 1 | [1,3] hydrogen shift |
| C[C@@H]1CCCC[C@@]12CC2=O | 74 ± 1 | 25 ± 1 |  |
| C=C1CCCC[C@@]12O[C@@H]2C | 79 ± 2 | 25 ± 1 |  |
| C.C=C1CCCCC1=C=O | 81 ± 1 | 27 ± 1 | loss of methane |

Start: CN1OC1(F)S.N=C1CCSS1

| product | barrier (kcal/mol) | reaction energy (kcal/mol) | kind |
|---|---|---|---|
| CN1O[C@@]1(F)SN[C@@H]1CCSS1 | 76 ± 1 | -3 ± 1 | addition |

Start: C=C(OC)C(N)=C(C)C

| product | barrier (kcal/mol) | reaction energy (kcal/mol) | kind |
|---|---|---|---|
| C=C(C)/C(N)=C(\C)OC | 40 ± 1 | 2 ± 1 | [1,5] hydrogen shift |
| COC1=C(N)C(C)(C)C1 | 45 ± 1 | 7 ± 1 | ring closure (ring of 4) |
| C=[O+][C-](C)C(N)=C(C)C | 61 ± 1 | 46 ± 1 | [1,4] hydrogen shift |
| C=C=C(N)C(C)C.C=O | 65 ± 1 | 30 ± 1 | loss of formaldehyde |
| C=C([O-])C(=[NH2+])C(C)(C)C | 67 ± 1 | 9 ± 1 | [1,4] shift of a group |

Start: CC1=C(C)C(SS)N1

| product | barrier (kcal/mol) | reaction energy (kcal/mol) | kind |
|---|---|---|---|
| C[C@@H]1[C@@H]2N[C@@]1(C)SS2 | 21 ± 1 | -12 ± 1 |  |
| CC(=N)/C(C)=C/SS | 27 ± 1 | -16 ± 1 | ring opening |
| CC1NC2S(=S)C12C | 39 ± 1 | 8 ± 1 |  |
| CC1=[NH+][C@@H]([S-])[C@@]1(C)S | 50 ± 2 | 12 ± 1 | [1,3] shift of a group |

Start: CCC1(COC)NCO1

| product | barrier (kcal/mol) | reaction energy (kcal/mol) | kind |
|---|---|---|---|
| C=N.CCC(=O)COC | 40 ± 1 | 0 ± 1 | retro-[2+2] cycloaddition |
| C=O.CCC(=N)COC | 42 ± 1 | 3 ± 1 | retro-[2+2] cycloaddition |

Start: CO[C@@H]1S[C@H](C)/C(=C/O)[C@@H]1C

| product | barrier (kcal/mol) | reaction energy (kcal/mol) | kind |
|---|---|---|---|
| C.CO[C@H]1C=C(C=O)[C@@H](C)S1 | 68 ± 1 | 10 ± 1 | loss of methane |

Start: CC(C)C(=C=C=C=O)N(C)N

| product | barrier (kcal/mol) | reaction energy (kcal/mol) | kind |
|---|---|---|---|
| CC(C)/C(=C\C#C[O-])[N+](C)=N | 31 ± 1 | -2 ± 1 | [1,4] hydrogen shift |
| CC(C)C(=C=C=C[O-])[N+](C)=N | 46 ± 1 | -3 ± 1 | [1,6] hydrogen shift |
| CC(=C=C=O)/C(=N/N)C(C)C | 61 ± 1 | -27 ± 1 | [1,3] shift of a group |

Start: CCC1(CO)CC=C1C

| product | barrier (kcal/mol) | reaction energy (kcal/mol) | kind |
|---|---|---|---|
| C=C/C(C)=C(/CC)CO | 37 ± 1 | -6 ± 1 | ring opening |
| C=C/C(C)=C(\CC)CO | 41 ± 1 | -5 ± 1 | ring opening |
| C=C.CC1=C(CO)CC1 | 59 ± 1 | 27 ± 1 | loss of ethylene |
| CC[C@@]12CC[C@]1(C)OC2 | 66 ± 1 | 3 ± 1 |  |
| CC[C@@]12CO[C@@H](C1)[C@H]2C | 74 ± 1 | -2 ± 1 |  |
| C=O.CCC1CC=C1C | 90 ± 1 | 20 ± 1 | loss of formaldehyde |